Isomers, calculated energies in kJ/mol (electronic energies, gas phase; best shapes found; machine-learned potential, ±2 kJ/mol)

CC(=O)OCC(=O)c1ccco1  0
CC1(O)OC=C(c2ccco2)O1  68
CC(=O)OCC(=O)C=C=CC=O  134
C=C1OCC(=O)[C@H]2OC=C[C@@H]2O1  203

NCCC(=O)CCl  0
NC/C=C(\O)CCl  21
NCC/C(O)=C\Cl  28
OC1(CCl)CCN1  50

C/C=C(Cl)/C(O)=C\C=N  0
C/C=C(\Cl)C(O)=C=CN  70
CCC1(Cl)C(=O)/C1=C/N  79
CCC1(Cl)C(O)=C1C=N  125
C/C=C(\Cl)C([O-])=C=C[NH3+]  200

CCC/C=C/C(=O)OC  0
C=C(CC)CC(=O)OC  6
C=CCCCC(=O)OC  11
COC(=O)CC1CCC1  27
CO/C(O)=C/C1CCC1  133

CN1CO[Si](N)(NCO)C1  0
CN1CON[Si](N)(CO)C1  311
CN(C)CO/N=[Si](/N)CO  481

NCC(=O)c1ccco1  0
N/C=C(/O)c1ccco1  40
O=C1CNC12C=CCO2  117
O=C1CNC2CC=C1O2  159